Calculated reactions, lowest barriers found (electronic energies, gas phase; products apart)

Reactions of C=C/C(C/N=C/CC)=N\C

| product | barrier (kcal/mol) | reaction energy (kcal/mol) |
|---|---|---|
| C=CC(=C)NC.CCC#N | 47 ± 1 | -2 ± 1 |
| C=C=C1CNC(CC)N1C | 63 ± 1 | 6 ± 1 |
| C=C/C(CN/C=C/C)=N\C | 71 ± 1 | 3 ± 1 |
| C=C/C=N\C.C=N/C=C\C | 93 ± 1 | 26 ± 1 |

* * *

Reactions of OC1=C(C(=S)Cl)C(F)=CC1

| product | barrier (kcal/mol) | reaction energy (kcal/mol) |
|---|---|---|
| O=C1CC=C(F)/C1=C(/S)Cl | 5 ± 1 | 1 ± 1 |
| Cl.O=C1CC=C(F)C1=C=S | 21 ± 1 | 18 ± 1 |
| OC1C=CC(F)=C1C(=S)Cl | 36 ± 1 | 12 ± 1 |
| OC1=CCC(F)=C1C(=S)Cl | 45 ± 1 | 8 ± 1 |

* * *

Reactions of S=C1CCC1S

| product | barrier (kcal/mol) | reaction energy (kcal/mol) |
|---|---|---|
| S[C@]12CC[C@H]1S2 | 37 ± 1 | 4 ± 1 |
| S=CC1(S)CC1 | 47 ± 1 | 4 ± 1 |
| S=CCCC=S | 50 ± 2 | 0 ± 1 |
| S=C1CC(S)C1 | 51 ± 1 | 1 ± 1 |
| SC1=CCC1S | 58 ± 1 | 5 ± 1 |
| CCC1SC1=S | 69 ± 1 | -7 ± 1 |
| CCC(=S)C=S | 70 ± 1 | -6 ± 1 |

* * *

Reactions of C[C@@H](F)[C@H](F)[C@H](C)[SiH3]

| product | barrier (kcal/mol) | reaction energy (kcal/mol) |
|---|---|---|
| C/C=C/C(C)F.F[SiH3] | 33 ± 1 | -20 ± 1 |
| C/C([SiH3])=C\C(C)F.F | 62 ± 1 | 12 ± 1 |
| C=C[C@H](F)[C@H](C)[SiH3].F | 64 ± 1 | 16 ± 1 |
| C/C(F)=C\C(C)[SiH3].F | 64 ± 1 | 12 ± 1 |
| C/C=C(/F)C(C)[SiH3].F | 66 ± 1 | 13 ± 1 |

* * *

Reactions of C1=C2COCC1CO2

| product | barrier (kcal/mol) | reaction energy (kcal/mol) |
|---|---|---|
| C=C1C=CCO1.C=O | 20 ± 1 | -24 ± 1 |

* * *

Reactions of N[C@H](F)[C@@]12C[C@@H]1C2

| product | barrier (kcal/mol) | reaction energy (kcal/mol) |
|---|---|---|
| F.N=C[C@@]12C[C@@H]1C2 | 34 ± 1 | 13 ± 1 |
| NC=C1CC(F)C1 | 54 ± 1 | -16 ± 1 |
| NCC1C/C1=C/F | 70 ± 1 | 3 ± 1 |